Easiest reactions found, calculated (gas phase, no zero-point energy; products apart)

reaction, barrier, reaction energy (kcal/mol)
Cl[C@]12OCN[C@H]1O2>>O=CC1(Cl)NCO1  50.5 ± 0.5  -1.3 ± 0.5
Cl[C@]12OCN[C@H]1O2>>OC1(Cl)C=NCO1  54.7 ± 0.5  -25.4 ± 0.5
CC/C=C(/C)C(Cl)C(C)C>>C/C=C/C(C)=C/C(C)C.Cl  42.4 ± 0.7  15.0 ± 0.7
CC/C=C(/C)C(Cl)C(C)C>>CC/C=C(/C)C=C(C)C.Cl  55.6 ± 0.7  15.8 ± 0.7
CC/C=C(/C)C(Cl)C(C)C>>C=CC.CCC/C(C)=C/Cl  61.4 ± 0.7  26.4 ± 0.7
CC/C=C(/C)C(Cl)C(C)C>>C/C=C\C(C)=C/C(C)C.Cl  68.2 ± 0.7  20.1 ± 0.7
CC/C=C(/C)C(Cl)C(C)C>>C/C=C\C(C)=C\Cl.CCC  79.2 ± 2.1  24.5 ± 0.7
CC/C=C(/C)C(Cl)C(C)C>>C.C=C/C(C)=C(/Cl)C(C)C  80.9 ± 2.1  18.4 ± 0.7
CN1NCPC=C1O>>C[NH+]1NCPC=C1[O-]  37.6 ± 0.6  16.1 ± 0.6
CN1NCPC=C1O>>C/N=C(/O)C=P.C=N  39.5 ± 0.6  12.0 ± 0.6
CN1NCPC=C1O>>CNNCPC=C=O  41.9 ± 0.6  12.0 ± 0.6
CN1NCPC=C1O>>CN1NCPCC1=O  46.2 ± 0.6  -17.5 ± 0.6
CN1NCPC=C1O>>CN1[NH2+]CP=C[C-]1O  56.4 ± 0.6  42.5 ± 0.6
CC1OC(=O)P1>>CC=P.O=C=O  36.6 ± 0.4  -10.3 ± 0.4
CC1OC(=O)P1>>CC=O.O=C=P  40.8 ± 0.4  17.8 ± 0.4
CC1OC(=O)P1>>CC1OP1.[C-]#[O+]  55.8 ± 0.4  14.7 ± 0.4
CC1OC(=O)P1>>CC(O)P=C=O  62.5 ± 0.4  6.7 ± 0.4
CC1OC(=O)P1>>CC1OC(O)=P1  69.9 ± 0.4  15.4 ± 0.4